Lowest calculated barriers found (gas phase, no zero-point energy; closed-shell steps only; from a machine-learned potential, ±0.6 kcal/mol)

From C=CCc1cnc[nH]1
→ C[C@@H]1C[C@@]12C=NC=N2: activation energy 56 kcal/mol, energy change 17 kcal/mol
→ C1=N[C@@H]2C[C@H]3C[C@@]13N2: activation energy 58 kcal/mol, energy change 55 kcal/mol
→ c1ncn2c1CCC2: activation energy 86 kcal/mol, energy change -10 kcal/mol